Isomers by computed energy, kJ/mol (gas phase, no zero-point energy; best shapes found; from a machine-learned potential, ±3 kJ/mol)

| isomer | energy |
|---|---|
| CBNC[C@H](C)[C@H](C)[SiH3] | 0 |
| C[BH-]1[NH2+]CC(C)C1(C)[SiH3] | 47 |
| C=C([SiH3])[BH-](C)[NH2+]CCC | 107 |
| C=CC(C)([SiH3])[BH-](C)[NH2+]C | 111 |
| C=[NH+][BH-](C)C(C)([SiH3])CC | 132 |
| C=C([SiH3])C(C)C[NH2+][BH2-]C | 144 |

| isomer | energy |
|---|---|
| CN1CC(O)C/C1=C\F | 0 |
| CN1CCOC/C1=C\F | 43 |
| C=C(CF)N(C)CC=O | 44 |
| CN1CCOC/C1=C/F | 46 |
| C=COC/C(CF)=N\C | 87 |
| C/C(CF)=[N+](C)\C=C/[O-] | 88 |

| isomer | energy |
|---|---|
| N=C([SiH3])C(N)=O | 0 |
| N/N=C(\[SiH3])C=O | 149 |
| NNC([SiH3])=C=O | 210 |
| N=[NH+]/C([SiH3])=C/[O-] | 221 |
| N[NH+]=C=C([O-])[SiH3] | 325 |

| isomer | energy |
|---|---|
| C=C(NC)[C@H](C(F)=S)[Si@@H](C)N | 0 |
| C=C(NC)[C@H](C(F)=S)[Si@H](C)N | 4 |
| C=C(NC)/C(=C(\F)S)[SiH](C)N | 44 |
| [CH2-]/[NH+]=C(C)\C(=C(/F)S)[SiH](C)N | 152 |